Calculated start, saddle point and product (electronic energies, gas phase; from a machine-learned potential, ±0.7 kcal/mol)

C=C(C)/C(=C(/C)CO)C(F)Cl → CC1=C(C(F)Cl)C(C)(C)OC1

Start (Å)
C 0.371 1.528 1.676
C -0.145 1.266 0.471
C -1.208 2.117 -0.161
C 0.370 0.129 -0.344
C 0.132 -1.168 -0.100
C 0.718 -2.298 -0.898
C -0.753 -1.677 1.016
O -1.783 -0.826 1.463
C 1.237 0.600 -1.482
F 2.499 0.069 -1.418
Cl 0.558 0.214 -3.089
H 0.032 2.377 2.256
H 1.149 0.905 2.097
H -2.114 1.526 -0.300
H -1.437 2.986 0.452
H -0.898 2.460 -1.149
H 1.127 -3.047 -0.217
H 1.501 -1.991 -1.578
H -0.073 -2.786 -1.472
H -1.255 -2.574 0.652
H -0.109 -1.997 1.846
H -1.374 -0.041 1.837
H 1.345 1.680 -1.468

Saddle point (Å), 48.7 kcal/mol above the start
C 0.245 1.534 1.617
C -0.376 1.043 0.435
C -1.451 1.834 -0.245
C 0.363 0.028 -0.372
C 0.172 -1.267 -0.106
C 0.819 -2.443 -0.759
C -0.857 -1.515 0.966
O -1.372 -0.272 1.377
C 1.312 0.587 -1.381
F 2.515 -0.060 -1.368
Cl 0.648 0.473 -3.037
H -0.065 2.501 1.991
H 1.272 1.245 1.799
H -2.104 1.197 -0.834
H -2.034 2.384 0.489
H -0.977 2.558 -0.913
H 1.456 -2.967 -0.043
H 1.424 -2.165 -1.615
H 0.052 -3.147 -1.084
H -1.661 -2.139 0.562
H -0.412 -2.060 1.804
H -0.584 0.462 2.020
H 1.506 1.644 -1.211

Product (Å), -17.9 kcal/mol from the start
C 0.222 1.684 1.526
C -0.520 0.821 0.514
C -1.411 1.669 -0.383
C 0.402 -0.082 -0.274
C 0.100 -1.365 -0.076
C 0.692 -2.600 -0.662
C -1.046 -1.441 0.884
O -1.346 -0.101 1.244
C 1.462 0.476 -1.150
F 2.608 -0.266 -1.105
Cl 0.928 0.544 -2.858
H -0.502 2.198 2.157
H 0.835 2.437 1.031
H -1.953 1.032 -1.080
H -2.127 2.213 0.229
H -0.825 2.388 -0.958
H 1.114 -3.227 0.124
H 1.472 -2.380 -1.383
H -0.086 -3.184 -1.154
H -1.919 -1.913 0.420
H -0.792 -2.014 1.780
H 0.858 1.064 2.154
H 1.721 1.499 -0.888

Changing bonds at start, saddle and product (Å; atoms numbered as listed): O8–H22 0.96, 1.25, 2.65; C1–H22 2.35, 1.41, 1.09; C2–O8 2.83, 1.90, 1.44


CC#CN(C)/C(N)=C\Cl → CC#CN(C)C(=N)CCl ([1,3] hydrogen shift)

Start (Å)
C 2.717 1.142 1.804
C 1.592 0.532 1.101
C 0.636 0.068 0.529
N -0.406 -0.519 -0.099
C -0.563 -1.962 0.049
C -1.210 0.215 -0.969
N -0.559 1.293 -1.557
C -2.508 -0.042 -1.215
Cl -3.509 -1.037 -0.220
H 2.807 2.189 1.519
H 3.654 0.646 1.557
H 2.581 1.100 2.884
H -1.125 -2.220 0.944
H 0.429 -2.406 0.103
H -1.087 -2.348 -0.820
H -1.138 1.829 -2.180
H 0.343 1.073 -1.949
H -3.028 0.456 -2.015

Saddle point (Å), 47.3 kcal/mol above the start
C 2.972 0.925 1.626
C 1.761 0.418 0.988
C 0.751 0.014 0.468
N -0.378 -0.468 -0.108
C -0.679 -1.890 0.063
C -1.149 0.351 -0.857
N -0.827 1.574 -1.218
C -2.487 0.156 -1.424
Cl -3.672 -0.681 -0.397
H 3.130 1.966 1.356
H 3.844 0.356 1.309
H 2.894 0.864 2.710
H -1.009 -2.085 1.080
H 0.222 -2.462 -0.149
H -1.465 -2.164 -0.629
H -1.983 1.593 -1.684
H 0.147 1.865 -1.266
H -2.446 -0.324 -2.398

Product (Å), -10.9 kcal/mol from the start
C 3.117 0.758 1.491
C 1.872 0.352 0.844
C 0.841 0.015 0.315
N -0.310 -0.372 -0.279
C -0.691 -1.770 -0.106
C -1.133 0.620 -0.811
N -0.841 1.859 -0.886
C -2.457 0.192 -1.371
Cl -3.579 -0.334 -0.081
H 3.342 1.796 1.252
H 3.950 0.148 1.147
H 3.046 0.666 2.573
H -1.089 -1.951 0.892
H 0.191 -2.385 -0.262
H -1.442 -2.049 -0.835
H -2.900 1.054 -1.852
H 0.080 2.037 -0.486
H -2.371 -0.630 -2.076

Bond lengths, start to saddle to product (Å; atoms in order): N7–H16 1.01, 1.25, 2.41; C8–H16 2.51, 1.54, 1.08


C=C=C(F)N(C)C(=O)C=C → C=C(CC=C=O)/C(F)=N/C ([3,3] sigmatropic shift)

Start (Å)
C -0.806 2.678 0.265
C -1.001 1.419 -0.022
C -1.099 0.132 -0.215
F -2.254 -0.519 0.055
N -0.109 -0.701 -0.721
C -0.276 -1.192 -2.087
C 1.158 -0.780 -0.172
O 2.095 -1.180 -0.836
C 1.339 -0.446 1.265
C 0.476 -0.767 2.229
H -0.377 2.965 1.218
H -1.065 3.464 -0.430
H 0.223 -2.150 -2.183
H 0.158 -0.496 -2.805
H -1.339 -1.306 -2.278
H 2.312 -0.035 1.496
H 0.721 -0.595 3.268
H -0.481 -1.221 2.011

Saddle point (Å), 27.3 kcal/mol above the start
C -1.076 2.206 1.208
C -0.686 1.004 0.709
C -0.782 0.300 -0.425
F -1.801 0.527 -1.259
N -0.019 -0.780 -0.847
C -0.499 -1.635 -1.924
C 1.322 -0.855 -0.444
O 2.136 -1.507 -1.058
C 1.582 -0.085 0.776
C 0.566 -0.008 1.719
H -1.501 2.275 2.201
H -0.850 3.135 0.699
H 0.232 -2.425 -2.047
H -0.588 -1.086 -2.860
H -1.466 -2.057 -1.664
H 2.450 0.555 0.802
H 0.739 0.568 2.617
H -0.084 -0.864 1.852

Product (Å), -19.4 kcal/mol from the start
C -0.870 2.045 1.164
C -0.437 0.841 0.777
C -0.848 0.266 -0.509
F -1.577 1.109 -1.281
N -0.557 -0.899 -0.868
C -0.994 -1.407 -2.154
C 2.217 -1.075 0.173
O 2.548 -1.926 -0.545
C 1.873 -0.114 1.002
C 0.489 -0.016 1.600
H -0.573 2.454 2.120
H -1.526 2.634 0.542
H -0.167 -1.956 -2.599
H -1.332 -0.631 -2.839
H -1.807 -2.112 -1.991
H 2.610 0.656 1.173
H 0.566 0.409 2.599
H 0.059 -1.011 1.695

Changing bonds at start, saddle and product (Å; atoms numbered as listed): N5–C7 1.38, 1.40, 2.97; C2–C10 3.47, 1.90, 1.51